Calculated reaction energies (electronic energies, gas phase; reactants and products apart; closed-shell steps only; machine-learned potential)

CCC1(F)CN1C

| product | reaction energy (kcal/mol) |
|---|---|
| [CH2-]/[N+](C)=C(/F)CC | 27.1 ± 0.5 |
| C/C=C1/CN1C.F | 24.0 ± 0.5 |
| CCC1=CN1C.F | 52.4 ± 0.5 |
| C=NCC(F)CC | -12.3 ± 0.5 |
| C=NC(C)(F)CC | -21.4 ± 0.5 |
| C/C=C(\F)CNC | -8.1 ± 0.5 |
| C/C=C(/F)CNC | -5.8 ± 0.5 |
| CCC1=NC1.CF | 26.9 ± 0.5 |

---

CC1=NCN1O.C[C-]1[S+]2NC12F

| product | reaction energy (kcal/mol) |
|---|---|
| C[C-]1[S+]2N(C3(C)NCN3O)C12F | -16.5 ± 0.9 |
| C=C1N(O)CN1[C@]1(F)NS[C@H]1C | -19.7 ± 0.8 |

---

C=NC(=S)[C@]1(C)C[C@H]1C

| product | reaction energy (kcal/mol) |
|---|---|
| C=NC1=C(C)CC(C)S1 | -21.0 ± 0.6 |
| C=C1CC1C.CN=C=S | 22.2 ± 0.6 |
| CC1=CC1C.CN=C=S | 33.6 ± 0.6 |
| C=N[C@@]1(S)[C@]2(C)C[C@@]21C | 22.8 ± 0.6 |

---

CO/C(CP)=C(\C)Cl

| product | reaction energy (kcal/mol) |
|---|---|
| C=C(OC)C(C)(P)Cl | -0.4 ± 0.6 |
| CO[C@]1([C@H](C)Cl)CP1 | -0.9 ± 0.6 |
| C=C=C(CP)OC.Cl | 30.4 ± 0.6 |
| CC(Cl)=C=CP.CO | 30.6 ± 0.6 |

---

CO/C=C(\C(C)=O)C(C)C

| product | reaction energy (kcal/mol) |
|---|---|
| CO/C(C)=C(\C=O)C(C)C | 4.5 ± 0.4 |
| CC1=C(C(C)C)COCO1 | -2.7 ± 0.4 |

---

CC(C)=C1BC1.NCC1=C(Cl)N1

| product | reaction energy (kcal/mol) |
|---|---|
| C=C(C)C12C[BH-]1[NH2+]CC21NC1Cl | -101.8 ± 0.8 |

---

CC(=N)C#CF.FC12C=C1S2

| product | reaction energy (kcal/mol) |
|---|---|
| CC(=N)C1=C(F)[S+]2[C-]3C1C32F | -46.8 ± 0.8 |

---

CP(S)C1CC=C(O)C1

| product | reaction energy (kcal/mol) |
|---|---|
| CP1S[C@]2(O)CC[C@H]1C2 | -10.8 ± 0.6 |
| CP=S.OC1=CCCC1 | 19.5 ± 0.6 |
| CP(S)C1CCC(=O)C1 | -11.8 ± 0.6 |
| O[C@]12CC[C@H](C1)P(S)C2 | -11.5 ± 0.6 |
| CP(S)[C@H]1C[C@@]2(O)C[C@@H]12 | 32.5 ± 0.6 |
| CC(CC=C=O)P(C)S | 11.1 ± 0.6 |
| C=C/C(O)=C\CP(C)S | 14.3 ± 0.6 |